Isomers, calculated energies in kcal/mol (electronic energies, gas phase; best shapes found; from a machine-learned potential, ±0.6 kcal/mol)

isomer,energy
CC1=NN(C)CC1(C)Cl,0.0
C=C1NN(C)CC1(C)Cl,18.2
C[C@H]1N=[N+](C)[CH-][C@]1(C)Cl,21.4
C=C=NN(C)CC(C)Cl,38.8

isomer,energy
CCCC(C)(CC=O)NC=O,0.0
CCC[C@]1(C)CC(=O)[C@@H](O)N1,3.7
CCCC(C)(N)CC(=O)C=O,12.0
CCCC(C)([NH3+])/C=C(/[O-])C=O,43.7

isomer,energy
C[C@H]1OC(C)(C)C[C@H]1Cl,0.0
C/C=C(/Cl)CC(C)(C)O,10.4
CCC1(Cl)CC(C)(C)O1,11.0

isomer,energy
C=C(CC)C(=C)C(C)Br,0.0
C=CC(Br)C/C(C)=C\C,2.8
C=C1[C@H](Br)C[C@]1(C)CC,4.6
CCC1(C)CC=C1CBr,7.2
C#CC(C)(CC)CCBr,15.2

isomer,energy
CC(=N)[C@@H]1SC=N[C@@H]1F,0.0
C/C(N)=C/C(F)N=C=S,1.0
CC(=N)/C=C(F)/N=C\S,16.6
CC(=N)C(=C\F)/N=C\S,23.5
CC(=N)[C@H]1[C@@H](F)N1C=S,30.9
C=C(N)[C@H]1[C@@H](F)N1C=S,39.2

isomer,energy
CC1OC=C/C1=C(/Cl)Br,0.0
C/C=C(Br)/C(Cl)=C/C=O,4.4
C/C=C1/[C@H](C=O)[C@@]1(Cl)Br,27.5
CC#CC(Cl)(Br)/C=C/O,31.7
C/C=C1/C(=C\O)C1(Cl)Br,40.4